[R]N=CC=C ([1,3] hydrogen shift): calculated barriers against R (electronic energies, gas phase; closed-shell steps only; lowest routes found; machine-learned potential, ±0.5 kcal/mol)

R = cyanomethyl: C=C/C=N/CC#N → C=C=CNCC#N

barrier, kcal/mol
C=C/C=N/B(O)O → C=C=CNB(O)O: 68
C=C/C=N/C(C)(C)C → C=C=CNC(C)(C)C: 69
C=C/C=N/C → C=C=CNC: 71
C=C/C=N/C(C)C → C=C=CNC(C)C: 71
C=CC=N → C=C=CN: 71
C=C/C=N/Br → C=C=CNBr: 72
C=C/C=N/C=C → C=C=CNC=C: 72
C=C/C=N/C1CC1 → C=C=CNC1CC1: 72
C=C/C=N/SC → C=C=CNSC: 73
C=C/C=N/C(=O)O → C=C=CNC(=O)O: 74
C=C/C=N/CCO → C=C=CNCCO: 74
C=C/C=N/N(C)C → C=C=CNN(C)C: 75
C=C/C=N/CC#N → C=C=CNCC#N: 76
C=C/C=N/OC(F)(F)F → C=C=CNOC(F)(F)F: 78